Calculated reactions (electronic energies, gas phase; from a machine-learned potential)

reactant: C[C@@](CCl)(C1=C[CH2:1][CH2:2]1)[C@@H](O)F
product: C[C@@](CCl)(C(C=[CH2:1])=[CH2:2])[C@@H](O)F
bonds: broken C1–C2
barrier: 38.2 ± 0.8 kcal/mol

reactant: C[C@@:1](CCl)(C1=[CH:2]CC1)[C@H:3](F)[OH:4]
product: C[C:1](CCl)=C1CC[CH2:2]1.F[CH:3]=[O:4]
bonds: broken C1–C3, O4–H5; formed C2–H5
barrier: 42.7 ± 0.8 kcal/mol

reactant: C[C@@](CCl)(C1=CCC1)[C@@H:1]([OH:2])[F:3]
product: CC(CCl)(C1=CCC1)[CH:1]=[O:2].[FH:3]
bonds: broken C1–F3, O2–H4; formed F3–H4
barrier: 47.5 ± 0.8 kcal/mol

reactant: C[C@](CCl)([C@@H](O)F)[C:1]1=[CH:2][CH2:3][CH2:4]1
product: C[C@](CCl)([C@@H](O)F)[C:1]#[CH:2].[CH2:3]=[CH2:4]
bonds: broken C1–C4, C2–C3
barrier: 81.4 ± 2.1 kcal/mol

reactant: C[C@@:1](CCl)(C1=CCC1)[C@H:2](F)[OH:3]
product: C[CH:1](CCl)C1=CCC1.F[CH:2]=[O:3]
bonds: broken C1–C2, O3–H4; formed C1–H4
barrier: 89.2 ± 0.8 kcal/mol